[1,3] hydrogen shift, calculated barrier and reaction energy (gas phase, no zero-point energy; closed-shell steps only; machine-learned potential)

(barrier, reaction energy; kcal/mol)
CO/C=C(\F)C(=N)O → CO/C=C(\F)C(N)=O: 38.7 ± 0.6, -12.1 ± 0.6
C=NOC(C)C(=O)F → C=[NH+]O/C(C)=C(/[O-])F: 59.4 ± 0.6, 55.5 ± 0.6
CCOC(C)[SiH2]C(C)=O → CCOC(C)/[SiH]=C(/C)O: 59.4 ± 0.6, 24.3 ± 0.6
O=CC(Cl)C(=O)C=S → O=C/C(Cl)=C(\O)C=S: 61.2 ± 0.6, -4.9 ± 0.6
C=C(O)[Si](C)(N)NO → CC(=O)[Si](C)(N)NO: 61.2 ± 0.6, -5.5 ± 0.6
C/C(O)=C(/C)C(C)P → CC(=O)[C@H](C)[C@@H](C)P: 61.5 ± 0.6, -10.3 ± 0.6
C#CC(C)C(C)=N → C#C/C(C)=C(\C)N: 62.9 ± 0.5, -3.1 ± 0.5
C=C(F)C(C)C(=O)S → C=C(F)/C(C)=C(\O)S: 69.9 ± 0.6, 11.2 ± 0.6
OC/N=N/CBr → OCN/N=C\Br: 70.5 ± 0.4, -7.8 ± 0.4
O=CC(Cl)C(=O)C=S → O=CC(Cl)C(O)=C=S: 72.1 ± 2.1, 13.3 ± 0.6